Lowest calculated barriers found (gas phase, electronic energies)

C=CNO/C(=C/Cl)C(C)OC

| product | reaction energy (kcal/mol) | barrier (kcal/mol) |
|---|---|---|
| C=CN[C@@H](Cl)C(=O)[C@H](C)OC | -55.3 ± 0.8 | 26.2 ± 2.1 |